Computed activation energies (gas phase, electronic energies; relative to separate molecules; closed-shell steps only; from a machine-learned potential)

C/N=N\C#CC1CS1

| product | barrier (kJ/mol) | kind |
|---|---|---|
| C=NN=C=CC1CS1 | 188 ± 2 | [1,5] hydrogen shift |


CC1=C(Cl)SC1.O=NP1CON1

| product | barrier (kJ/mol) | kind |
|---|---|---|
| CC1(P2(N=O)=NOC2)CSC1Cl | 194 ± 9 | addition |


CC[C@@H]1B[C@@H](C)C(=C=N)N1C

| product | barrier (kJ/mol) | kind |
|---|---|---|
| CC[BH-]1C=[N+](C)C(=C=N)C1C | 67 ± 3 | [1,2] shift of a group |
| CC1[BH-]2C(C)C2[NH+](C)C1=C=N | 262 ± 3 |  |
| CC[C@@H]1B[C@@H](C)C(C(C)=N)=N1 | 327 ± 3 | [1,3] shift of a group |